Lowest calculated barriers found (gas phase, no zero-point energy; products apart; closed-shell steps only; machine-learned potential)

Start: C=C(C)CBr
1. CC1(Br)CC1; barrier 253 ± 9 kJ/mol, reaction energy 34 ± 1 kJ/mol
2. CC(C)=CBr; barrier 322 ± 1 kJ/mol, reaction energy -1 ± 1 kJ/mol
3. C.C#CCBr; barrier 493 ± 1 kJ/mol, reaction energy 159 ± 1 kJ/mol

Start: CCSC(F)=C=C1C=NN1
1. CCSC(F)=C=C=CN=N; barrier 110 ± 3 kJ/mol, reaction energy -4 ± 3 kJ/mol
2. C=C.FC(=S)/C=C1\C=NN1; barrier 160 ± 3 kJ/mol, reaction energy -8 ± 3 kJ/mol
3. CCSC#CC1=NN=C1.F; barrier 211 ± 3 kJ/mol, reaction energy 105 ± 3 kJ/mol
4. C=C.FC(S)=C=C1C=NN1; barrier 298 ± 3 kJ/mol, reaction energy 116 ± 3 kJ/mol

Start: C=C1NCC(C)ON1C
1. C/N=C(\C)NCC(C)=O; barrier 220 ± 3 kJ/mol, reaction energy -198 ± 3 kJ/mol
2. C=NC(=C)NCC(C)O; barrier 250 ± 3 kJ/mol, reaction energy -106 ± 3 kJ/mol

Start: CO[C@]1(O)C[C@@H](C)[C@@H]1O
1. CO.C[C@@H]1CC(=O)[C@H]1O; barrier 192 ± 2 kJ/mol, reaction energy 62 ± 2 kJ/mol
2. COC(=O)C(O)C(C)C; barrier 287 ± 2 kJ/mol, reaction energy -115 ± 2 kJ/mol
3. COC(=O)CC(C)CO; barrier 296 ± 2 kJ/mol, reaction energy -102 ± 2 kJ/mol
4. COC1=C[C@@H](C)[C@@H]1O.O; barrier 306 ± 2 kJ/mol, reaction energy 99 ± 2 kJ/mol
5. COC1(O)C=C(C)C1.O; barrier 338 ± 2 kJ/mol, reaction energy 79 ± 2 kJ/mol
6. CCCC(O)(C=O)OC; barrier 345 ± 2 kJ/mol, reaction energy -33 ± 2 kJ/mol